Isomers by computed energy, kJ/mol (electronic energies, gas phase; best shapes found; ±2 kJ/mol)

| isomer | energy |
|---|---|
| CN1/C(=C/S)CP1N | 0 |
| C=NP(N)C/C=C/S | 26 |
| CN1C(C=S)CP1N | 31 |
| CC(C=S)N(C)P=N | 31 |
| CNC(C=S)CP=N | 108 |

| isomer | energy |
|---|---|
| C/C=C1\CC(F)=C1[SiH2]Cl | 0 |
| C/C=C1\CC(F)=C(Cl)[SiH2]1 | 40 |
| C/C=C1/[SiH2][C@]2(Cl)[C@H](F)[C@H]12 | 163 |

| isomer | energy |
|---|---|
| CC(=O)N(C)C(=O)S | 0 |
| C=C(O)N(C)C(=O)S | 77 |
| C=C(O)N(C)C(O)=S | 90 |

| isomer | energy |
|---|---|
| CBOC(C#CN)CCO | 0 |
| CB[C@@H](CO)[C@@H](O)C#CN | 147 |
| CB[C@H]1CO[C@H]([C]N)[C@@H]1O | 150 |

| isomer | energy |
|---|---|
| OC1BCSC1 | 0 |
| BCS/C=C/O | 102 |
| OC1=[BH-]C[SH+]C1 | 164 |

| isomer | energy |
|---|---|
| C=C=C(CO)ON=O | 0 |
| O=[N+]([O-])CC#CCO | 1 |
| O=NOCC#CCO | 6 |
| [O-]/[N+](O)=C\C#CCO | 33 |
| [O-]/[N+](O)=C/C#CCO | 36 |

| isomer | energy |
|---|---|
| CCC1SCNC1=O | 0 |
| C=NC(=O)C(S)CC | 102 |
| C=N/C(O)=C(\S)CC | 154 |
| C=N[C@@]1(O)S[C@@H]1CC | 158 |
| CCC1(S)O/C1=N/C | 222 |

| isomer | energy |
|---|---|
| C=C=C(Cl)SC | 0 |
| CSCC#CCl | 26 |
| C[S+]1C[C-]=C1Cl | 236 |

| isomer | energy |
|---|---|
| FC1=NCC1=S | 0 |
| C=NC(F)=C=S | 42 |
| C=[N+]=C=C(F)[S-] | 92 |
| C#[N+]/C(F)=C/[S-] | 114 |
| C=NC#CSF | 123 |

| isomer | energy |
|---|---|
| C=CC(=S)C(C)=O | 0 |
| C=C[C-]1[S+]2OC12C | 107 |
| C=C1OS/C1=C/C | 128 |